Calculated reaction energies (gas phase, electronic energies; reactants and products apart; machine-learned potential)

product, reaction energy (kcal/mol)

BrC1B2CN21.C=C1C(=N)C1S
NC1=C(C[C@]2(Br)B3CN32)[C@@H]1S	-30.5 ± 0.8  (addition)


Brc1ccncc1.CC1=C(CO)C1
C[C@]12C[C@@]1(CO)[C@H]1C=N[C@@H]2C=C1Br	-25.7 ± 0.9  ([4+2] cycloaddition)


C=CC(=O)C(PC)SN
C=C/C(O)=C/SN.C=P	34.4 ± 0.6
C/P=C\SN.C=CC=O	24.8 ± 0.6
C[C@H]1C(=O)[C@@H](SN)P1C	-11.7 ± 0.6
CP1CCC(=O)C1SN	-24.3 ± 0.6


C=C(CCl)PC.OC1CC(=S)N1
C/P=C(/C)CCl.OC1CC(S)=N1	10.6 ± 0.8
CP[C@](C)(CCl)O[C@H]1CC(=S)N1	-13.7 ± 0.8  (addition)
C=C(CCl)P(C)C(=S)CC(N)O	-20.1 ± 0.8
C=C(CCl)P(C)C(=S)NC(C)O	-35.7 ± 0.8


CNB1CC1C
C=CCBNC	-13.1 ± 0.4
C=CB(C)NC	-23.9 ± 0.4
C=C(C)BNC	-15.3 ± 0.4
CCCB=NC	-15.2 ± 0.4
CCCB1CN1	5.4 ± 0.4
CC(C)B1CN1	6.5 ± 0.4


C=C1O[C@]2(C=O)[C@H](N1Cl)P2O
C=C1N=C[C@@](P=O)([C@@H](O)Cl)O1	-34.8 ± 0.8
O=C[C@@]12OC(CCl)=N[C@@H]1P2O	-41.8 ± 0.8  ([1,3] shift of a group)